Computed reactions, easiest found (electronic energies, gas phase; products apart; ±0.02 eV)

{"reactant": "C=CPC(C)(F)CC", "reactions_ev": [{"product": "C=C/P=C(/C)CC.F", "barrier": 2.24, "reaction_energy": 0.47, "type": "loss of hydrogen fluoride"}, {"product": "C/C=C(\\C)F.CC=P", "barrier": 2.29, "reaction_energy": 0.97}, {"product": "C=C(F)CC.CC=P", "barrier": 2.31, "reaction_energy": 1.01}, {"product": "C=CP/C(C)=C/C.F", "barrier": 2.48, "reaction_energy": 0.58, "type": "loss of hydrogen fluoride"}, {"product": "C=C/P=C(/C)F.CC", "barrier": 3.96, "reaction_energy": 0.91, "type": "loss of ethane"}, {"product": "C.C=C/P=C(\\F)CC", "barrier": 4.13, "reaction_energy": 0.81, "type": "loss of methane"}]}
{"reactant": "CC(C)C1=NCN1", "reactions_ev": [{"product": "C=NC(=N)C(C)C", "barrier": 1.18, "reaction_energy": -0.37, "type": "ring opening"}, {"product": "C=N.CC(C)C#N", "barrier": 2.69, "reaction_energy": -0.06, "type": "retro-[2+2] cycloaddition"}, {"product": "CC(C)C1=[NH+][CH-]N1", "barrier": 2.7, "reaction_energy": 1.57, "type": "[1,2] hydrogen shift"}, {"product": "CC(C)=C1NCN1", "barrier": 3.52, "reaction_energy": 0.33, "type": "[1,3] hydrogen shift"}]}